Easiest computed reactions found for C=C(C)/C=C/O, by partner (gas phase, electronic energies; relative to separate molecules; ±0.4 kcal/mol)

- acetic acid → CC1=C[C@H](O)O[C@@](C)(O)C1 (barrier 33.6 kcal/mol, reaction energy -11.6 kcal/mol)
- isoprene → C=C[C@]1(C)CCC(C)=C[C@H]1O (barrier 24.5 kcal/mol, reaction energy -36.5 kcal/mol)
- hydrogen cyanide → C=C(C)C(C=N)C=O (barrier 23.1 kcal/mol, reaction energy -11.8 kcal/mol)
- phenol → CC1=C[C@H](O)[C@@H]2C=CC=C[C@]2(O)C1 (barrier 42.7 kcal/mol, reaction energy -3.4 kcal/mol)
- formaldehyde oxide → C=C(C)[C@H]1COO[C@@H]1O (barrier -4.1 kcal/mol, reaction energy -65.2 kcal/mol)